[R]C=CC(=O)OC with hydrogen chloride (addition): calculated barriers for 5 substituents R (gas phase, electronic energies; relative to separate molecules; lowest routes found; machine-learned potential)

R = methoxy: CO/C=C/C(=O)OC.Cl → CO/C(O)=C/C(Cl)OC

barrier, reaction energy (kJ/mol)
dihydroxyboryl: 68 ± 3, 25 ± 3
4-methoxyphenyl: 71 ± 4, 49 ± 4
methoxy: 55 ± 3, 38 ± 3
nitro: 85 ± 3, 25 ± 3
H: 71 ± 2, 26 ± 2